Partners for O/C=C/c1ccco1: lowest calculated barriers found (electronic energies, gas phase; relative to separate molecules; closed-shell steps only; machine-learned potential)

barrier and reaction energy in kcal/mol
formaldehyde oxide → O=CC(COO)c1ccco1   -6.5 ± 0.5   -56.9 ± 0.5
ozone → O[C@@H]1OOO[C@H]1c1ccco1   0.5 ± 0.5   -55.9 ± 0.5
methylenetrimethylphosphorane → CP1(C)(C)CC(O)C1c1ccco1   20.0 ± 0.9   -10.4 ± 0.9
methyl vinyl ether → CO[C@@H](C)[C@H](C=O)c1ccco1   25.9 ± 0.5   -25.9 ± 0.5
silane → O/C=C/C1([SiH3])C=CCO1   39.6 ± 0.6   -0.6 ± 0.6
hydroxylamine → NOC(O)Cc1ccco1   49.0 ± 0.7   -20.4 ± 0.7
trimethylphosphine → C=P(C)(C)C(CO)c1ccco1   55.9 ± 2.2   +7.2 ± 0.8